Computed reactions and their energies (gas phase, electronic energies; products apart; from a machine-learned potential)

Start: CC(N)C#CCN=N

| product | reaction energy (kcal/mol) |
|---|---|
| C=C=CC(C)N.N#N | -56.2 ± 0.6 |
| CC#CC(C)N.N#N | -58.7 ± 0.6 |

Start: C[C@@H]1C=NS[C@](C)(ON)N1

| product | reaction energy (kcal/mol) |
|---|---|
| C/C(=N\C(C)/C=N\S)ON | 7.5 ± 0.7 |
| CC1=NC(C)C=NS1.NO | 6.7 ± 0.7 |
| C/C(=N/C(C)CN=S)ON | 28.8 ± 2.1 |